Lowest calculated barriers found (gas phase, no zero-point energy; products apart; closed-shell steps only; machine-learned potential, ±0.7 kcal/mol)

Reactions of CN[C@H]1N=C(Br)CC[C@H]1C

| product | reaction energy (kcal/mol) | barrier (kcal/mol) | kind |
|---|---|---|---|
| C=N.C[C@H]1C=N[C@H](Br)CC1 | 22.0 | 56.9 |  |
| C/N=C/C(C)CCC(=N)Br | 7.7 | 59.1 |  |
| CCCC/C(Br)=N\C=N\C | 13.5 | 106.5 |  |